Isomers by computed energy, kJ/mol (gas phase, no zero-point energy; best shapes found)

isomer,energy
C/C=C/C1NN1,0
C/C=C/[CH-][NH+]=N,5 ± 2
C/C=[C-]/C1N[NH2+]1,281 ± 2

---

isomer,energy
CC1=CCCCC1,0
CC1(C)C=CCC1,19 ± 1
C=C1CCCC1C,26 ± 1
C[C@@]12CCC[C@@H]1C2,44 ± 1
C=CCCCC=C,109 ± 1

---

isomer,energy
C[C@H]1[C@H]2CN=C(N)[C@@H]12,0
C=N/C(N)=C/C=C/C,71 ± 2
C=NC(=N)[C@@H]1C[C@@H]1C,98 ± 2
C=N[C@]1(N)[C@@H]2[C@@H](C)[C@H]21,241 ± 2

---

isomer,energy
O=C=N/N=C1N=C/1O,0
N#COC1(C#N)NO1,72 ± 2
O=C=[N+]=NC#CN[O-],209 ± 2
O=C=NN=C=C1NO1,232 ± 2